Isomers by computed energy, kcal/mol (gas phase, no zero-point energy; best shapes found; ±0.8 kcal/mol)

CC[C@@]1(Cl)NC(C)=C[C@]1(C)O  0
CC#C[C@](C)(O)[C@@](N)(Cl)CC  31
C/C=C1/O[C@]1(C)[C@@](N)(Cl)CC  38